Calculated reactions (gas phase, electronic energies; relative to separate molecules; machine-learned potential)

C=CN(C)C.NC(=O)CO
* CC(NC(=O)CO)N(C)C, activation energy 33 ± 1 kcal/mol  (addition)
* CC(O/C(N)=C\O)N(C)C, activation energy 37 ± 1 kcal/mol  (addition)

C=CN(C)C.COCCO
* COCCOC(C)N(C)C, activation energy 35 ± 1 kcal/mol  (addition)
* CC(COCCO)N(C)C, activation energy 62 ± 2 kcal/mol  (addition)
* CCC(OCCO)N(C)C, activation energy 80 ± 1 kcal/mol
* COCC(O)CCN(C)C, activation energy 101 ± 1 kcal/mol  (addition)

C=CN(C)C.OCS
* CC(SCO)N(C)C, activation energy 21 ± 1 kcal/mol  (addition)
* CN(C)CCOCS, activation energy 65 ± 1 kcal/mol  (addition)

CC(=O)O.OCC(F)(F)F
* CC(O)(O)OCC(F)(F)F, activation energy 38 ± 1 kcal/mol  (addition)
* CC(=O)OCC(F)(F)F.O, activation energy 47 ± 1 kcal/mol